Isomers by computed energy, kJ/mol (electronic energies, gas phase; best shapes found; from a machine-learned potential, ±2 kJ/mol)

| isomer | energy |
|---|---|
| CC(N)(C#N)NC#N | 0 |
| C/C(N)=C\N=C1N=N1 | 268 |
| CC(N)=C=NC1=NN1 | 346 |